Computed reactant, transition state and product (gas phase, electronic energies; ±3 kJ/mol)

CC(F)C(=C=C=C=O)[SiH2]O → CC(F)C#CC=C=O.O=[SiH2]

Reactant (Å):
C -0.1 2.1 1.0
C -0.7 0.8 1.2
F -0.3 0.3 2.4
C -0.3 -0.2 0.1
C 0.7 -1.0 0.3
C 1.7 -1.8 0.3
C 2.4 -2.9 0.5
O 3.1 -3.8 0.7
Si -1.2 -0.2 -1.5
O -0.4 -1.2 -2.6
H 1.0 2.1 1.1
H -0.4 2.6 0.1
H -0.4 2.8 1.8
H -1.8 0.8 1.2
H -1.4 1.2 -2.0
H -2.5 -0.8 -1.4
H 0.5 -1.0 -2.8

Transition state (Å), 162 kJ/mol above it:
C -0.1 2.3 1.0
C -0.8 0.9 1.3
F -0.5 0.6 2.6
C -0.2 -0.2 0.5
C 0.7 -1.0 0.2
C 1.4 -1.8 -0.6
C 2.0 -3.0 -0.2
O 2.6 -3.9 0.0
Si -1.1 -0.4 -1.5
O -0.0 -1.0 -2.5
H 1.0 2.2 1.2
H -0.3 2.6 -0.0
H -0.5 3.0 1.7
H -1.8 1.0 1.2
H -1.3 1.1 -1.6
H -2.3 -1.1 -1.1
H 1.1 -1.6 -1.7

Product (Å), at 143 kJ/mol:
C -0.0 2.3 1.1
C -0.7 1.0 1.3
F -0.6 0.6 2.6
C -0.0 -0.1 0.5
C 0.7 -1.0 -0.0
C 1.4 -1.9 -0.7
C 1.9 -3.0 -0.1
O 2.4 -3.9 0.4
Si -1.2 -0.4 -1.7
O -0.3 -0.9 -2.8
H 1.0 2.2 1.4
H -0.1 2.6 0.1
H -0.5 3.0 1.7
H -1.7 1.0 1.1
H -1.5 1.0 -1.4
H -2.2 -1.2 -1.0
H 1.4 -1.9 -1.8

Bond lengths, start to saddle to product (Å; atoms in order): C4-Si9 1.86, 2.16, 2.51; O10-H17 0.96, 1.47, 2.25; C6-H17 3.42, 1.21, 1.09


CNCNC1CCCO1 → CNC/N=C/CCCO

Reactant (Å):
C -0.2 -0.7 -3.5
N -0.2 -0.5 -2.1
C 0.9 0.4 -1.7
N 1.1 0.4 -0.2
C -0.1 0.5 0.6
C 0.3 1.0 2.0
C -0.7 0.3 2.9
C -0.8 -1.0 2.2
O -0.7 -0.7 0.8
H 0.7 -1.1 -3.9
H -1.1 -1.3 -3.8
H -0.4 0.3 -4.0
H -0.2 -1.4 -1.6
H 0.7 1.4 -2.0
H 1.8 0.1 -2.1
H 1.7 -0.4 0.1
H -0.8 1.2 0.1
H 0.3 2.1 2.1
H 1.3 0.7 2.2
H -0.4 0.2 3.9
H -1.7 0.8 2.8
H 0.0 -1.7 2.5
H -1.7 -1.6 2.4

Transition state (Å), 205 kJ/mol above it:
C -0.7 -0.4 -3.3
N -0.5 -0.1 -1.9
C 0.8 0.5 -1.7
N 1.1 0.5 -0.3
C 0.2 1.1 0.5
C 0.3 0.9 2.0
C -0.6 -0.1 2.6
C -0.2 -1.5 2.1
O 0.0 -1.4 0.7
H 0.0 -1.0 -3.8
H -1.7 -0.8 -3.5
H -0.7 0.6 -3.9
H -0.6 -0.9 -1.3
H 0.8 1.5 -2.1
H 1.6 -0.1 -2.2
H 1.3 -0.4 0.1
H -0.6 1.7 0.1
H 0.1 1.9 2.4
H 1.4 0.7 2.2
H -0.6 0.0 3.7
H -1.6 0.1 2.3
H 0.8 -1.7 2.6
H -0.9 -2.2 2.4

Product (Å), at 20 kJ/mol:
C -0.9 -0.0 -3.8
N -0.9 -0.1 -2.3
C 0.2 0.4 -1.7
N 0.2 0.2 -0.3
C 0.4 1.2 0.5
C 0.3 1.0 2.0
C -0.3 -0.2 2.6
C 0.5 -1.5 2.5
O 0.2 -2.2 1.2
H 0.0 -0.5 -4.2
H -1.7 -0.5 -4.2
H -0.9 1.0 -4.1
H -1.1 -1.0 -2.0
H 0.3 1.5 -1.9
H 1.2 -0.0 -2.0
H 0.2 -1.5 0.6
H 0.6 2.2 0.1
H -0.2 1.9 2.4
H 1.4 1.2 2.4
H -0.4 -0.0 3.7
H -1.3 -0.4 2.2
H 1.6 -1.3 2.6
H 0.2 -2.2 3.2

Changing bonds at start, saddle and product (Å; atoms numbered as listed): N4-H16 1.01, 1.05, 1.86; C5-O9 1.45, 2.49, 3.42; O9-H16 2.54, 1.79, 0.97